Loss of carbon monoxide: 12 computed examples (electronic energies, gas phase; products apart; closed-shell steps only)

(barrier, reaction energy; kcal/mol)
CC(=S)[C@@H]1O[C@H](N)C1=O>>C/C(S)=C/OC=N.[C-]#[O+]  36 ± 1  -5 ± 1
O=C1SCC1(O)F>>O=C(F)CS.[C-]#[O+]  43 ± 1  -2 ± 1
CC(C)C1CC(=O)OC(=S)S1>>CC(C)C1COC(=S)S1.[C-]#[O+]  84 ± 1  +10 ± 1
C=CSC(C=C)C(=O)OC>>C=CSC(C=C)OC.[C-]#[O+]  98 ± 2  +24 ± 1
CNOCC(C)(C=O)CF>>CNOCC(C)CF.[C-]#[O+]  85 ± 1  +1 ± 1
C=CC(S/C=C/C(C)=O)C(=O)OC>>C=CC(OC)S/C=C/C(C)=O.[C-]#[O+]  98 ± 2  +21 ± 1
N#CC(O)OC=O>>N#CC(O)O.[C-]#[O+]  66 ± 1  +9 ± 1
C[C@@]12NC[C@@H]1OC2=O>>C[C@@]12NC[C@@H]1O2.[C-]#[O+]  46 ± 1  +26 ± 1
CC(O)(CN)C(=O)Cl>>CC(O)(Cl)CN.[C-]#[O+]  54 ± 1  +3 ± 1
O=C=C1CCC2NN12>>N#CCCC=N.[C-]#[O+]  30 ± 1  -46 ± 1
O=C(C[SiH3])Oc1ccccc1>>[C-]#[O+].[SiH3]COc1ccccc1  105 ± 1  +27 ± 1
CN[Si](C)(C)C(=O)Cl>>CN[Si](C)(C)Cl.[C-]#[O+]  11 ± 1  -24 ± 1